Computed reactions, easiest found (gas phase, electronic energies; reactants and products apart; machine-learned potential)

Start: C=P.CC(=O)NCS
1. C=C(NCS)OPC; activation energy 123 ± 2 kJ/mol, energy change -29 ± 2 kJ/mol
2. CPSCNC(C)=O; activation energy 124 ± 2 kJ/mol, energy change -169 ± 2 kJ/mol
3. CPO/C(C)=N\CS; activation energy 155 ± 2 kJ/mol, energy change -71 ± 2 kJ/mol
4. CPN(CS)C(C)=O; activation energy 162 ± 2 kJ/mol, energy change -133 ± 2 kJ/mol
5. CC(=O)NCSCP; activation energy 164 ± 2 kJ/mol, energy change -96 ± 2 kJ/mol
6. C=C(NCS)OCP; activation energy 178 ± 2 kJ/mol, energy change 50 ± 2 kJ/mol
7. C/C(=N/CS)OCP; activation energy 201 ± 2 kJ/mol, energy change 23 ± 2 kJ/mol
Start: C=P.FCCS
1. CPSCCF; activation energy 125 ± 2 kJ/mol, energy change -165 ± 2 kJ/mol
2. FCCSCP; activation energy 152 ± 2 kJ/mol, energy change -88 ± 2 kJ/mol
3. FPCCCS; activation energy 218 ± 2 kJ/mol, energy change -201 ± 2 kJ/mol
4. FCC(S)CP; activation energy 254 ± 2 kJ/mol, energy change -106 ± 2 kJ/mol
Start: C=P.SCc1ccccc1
1. SCC1=C[C@@H]2C=C[C@H]1PC2; activation energy 75 ± 3 kJ/mol, energy change -37 ± 3 kJ/mol
2. SC[C@]12C=C[C@H](C=C1)PC2; activation energy 77 ± 3 kJ/mol, energy change -29 ± 3 kJ/mol
3. C=PC1C=CC(CS)=CC1; activation energy 189 ± 3 kJ/mol, energy change 22 ± 3 kJ/mol
4. C=PC1(CS)C=CCC=C1; activation energy 190 ± 4 kJ/mol, energy change 34 ± 3 kJ/mol
5. C=PC1C=C(CS)C=CC1; activation energy 193 ± 3 kJ/mol, energy change 29 ± 3 kJ/mol
Start: C=P.CC(=O)OCS
1. C=C(OCS)OPC; activation energy 130 ± 2 kJ/mol, energy change -22 ± 2 kJ/mol
2. CPSCOC(C)=O; activation energy 141 ± 2 kJ/mol, energy change -161 ± 2 kJ/mol
3. CC1(OCS)CPO1; activation energy 151 ± 2 kJ/mol, energy change -48 ± 2 kJ/mol
4. CC(=O)OCSCP; activation energy 159 ± 3 kJ/mol, energy change -95 ± 2 kJ/mol
5. C=POC(C)OCS; activation energy 186 ± 2 kJ/mol, energy change -45 ± 2 kJ/mol
6. C=C(OCP)OCS; activation energy 187 ± 2 kJ/mol, energy change 71 ± 2 kJ/mol
7. CC(=O)OPCCS; activation energy 213 ± 2 kJ/mol, energy change -167 ± 2 kJ/mol
8. C=POCS.CC=O; activation energy 220 ± 3 kJ/mol, energy change 14 ± 2 kJ/mol